Calculated relative energies of isomers, kcal/mol (electronic energies, gas phase; best shapes found; machine-learned potential, ±0.6 kcal/mol)

| isomer | energy |
|---|---|
| C=C(N)C(C)=O | 0.0 |
| C=C([O-])C(C)=[NH2+] | 24.2 |
| C=C1OC1(C)N | 30.6 |
| C#CC(C)(N)O | 32.6 |

| isomer | energy |
|---|---|
| O=C1SCC12CSCS2 | 0.0 |
| O=CSCC1=CSCS1 | 8.7 |
| O=C[C@@H]1SCS[C@@]12CS2 | 17.8 |
| C=C1SCSC1OC=S | 23.0 |
| O=CSCC1C=[S+][CH-]S1 | 41.1 |
| O=CSCC1[C]SCS1 | 49.4 |